Calculated reactions, lowest barriers found (gas phase, no zero-point energy; relative to separate molecules; products apart, ions in contact; closed-shell steps only; machine-learned potential)

reaction, barrier, reaction energy (kcal/mol)
C=CC1(Br)CN/C(=C\F)C1 >> F/C=C1/C/C(=C/CBr)CN1  43.4 ± 2.1  -0.9 ± 0.7
C=CC1(Br)CN/C(=C\F)C1 >> C[C@H]1N2C[C@]1(Br)C/C2=C/F  91.2 ± 0.8  20.9 ± 0.7
C=COB(N)C(=S)C(=C)C >> CC1=C2SC(CC1)OB2N  37.2 ± 0.7  -3.2 ± 0.7
C=COB(N)C(=S)C(=C)C >> CC1=C2SCC(C1)OB2N  41.9 ± 0.7  11.6 ± 0.7
C=C=C(C)C1CN1C >> C=C/C(C)=C\CN=C  30.1 ± 0.6  -26.2 ± 0.6
C=C=C(C)C1CN1C >> C=C=C(C)CCN=C  59.4 ± 2.1  -13.2 ± 0.6
C=C=C(C)C1CN1C >> C#C/C(C)=C/N(C)C  74.5 ± 0.6  -6.5 ± 0.6
C=C=C(C)C1CN1C >> CC#CC.CN1C=C1  82.8 ± 0.6  63.4 ± 0.6
C#N.N#CC(N)=O >> N#CC(=N)OC=N  31.0 ± 0.5  8.6 ± 0.5
C#N.N#CC(N)=O >> N=C=O.[C-]#[N+]C=N  51.3 ± 0.6  21.7 ± 0.5
C#N.N#CC(N)=O >> N#CC(=O)NC=N  69.8 ± 0.5  -7.5 ± 0.5
[C-]#[N+]N/C(C)=C\C >> C#N.C=CC(C)=N  33.1 ± 0.5  -27.2 ± 0.5
[C-]#[N+]N/C(C)=C\C >> C#[N+][NH-].C=C=CC  73.7 ± 0.5  47.0 ± 0.5
[C-]#[N+]N/C(C)=C\C >> C=C=CC.[C-]#[N+]N  87.1 ± 0.5  35.0 ± 0.5
NC(OC1(C=O)COC1)SS >> N=COC1(C=O)COC1.SS  39.5 ± 0.8  12.0 ± 0.8
NC(OC1(C=O)COC1)SS >> N=CSS.O=CC1(O)COC1  44.2 ± 0.8  8.3 ± 0.8
NC(OC1(C=O)COC1)SS >> C=C(C=O)OC(N)SS.C=O  49.8 ± 0.8  7.7 ± 0.8
NC(OC1(C=O)COC1)SS >> NC(=O)SS.OC=C1COC1  58.9 ± 0.8  -1.2 ± 0.8
NC(OC1(C=O)COC1)SS >> NC(=S)OC1(C=O)COC1.S  70.4 ± 2.2  5.9 ± 0.8
C=CO.N#CC(=O)O >> N=C(CC=O)C(=O)O  19.0 ± 0.6  -25.0 ± 0.6
C=CO.N#CC(=O)O >> N#CC(O)(O)CC=O  22.1 ± 0.6  -14.4 ± 0.6
C=CO.N#CC(=O)O >> O=CC/N=C/C(=O)O  38.5 ± 0.6  -14.2 ± 0.6
C=CO.N#CC(=O)O >> C=COC(O)(O)C#N  40.8 ± 0.6  0.5 ± 0.6
C=CO.N#CC(=O)O >> C=COC(=N)C(=O)O  52.1 ± 0.6  -14.9 ± 0.6
C=CO.N#CC(=O)O >> O=C(O)C1=NC(O)C1  53.8 ± 0.6  -7.5 ± 0.6
CO.N#CF >> COC(=N)F  37.9 ± 0.4  -39.3 ± 0.3
CO.N#CF >> COC#N.F  42.4 ± 0.4  -17.7 ± 0.3
CO.N#CF >> C/N=C(\O)F  63.0 ± 0.3  -39.6 ± 0.3
C[C@H](O)[C@H]1O[C@](C)(Br)[C@@H]1Cl >> C/C(O)=C\[C@@H](Cl)[C@](C)(O)Br  62.3 ± 0.7  -11.5 ± 0.7
C[C@H](O)[C@H]1O[C@](C)(Br)[C@@H]1Cl >> CC(=O)[C@H](Cl)[C@H](Br)[C@H](C)O  62.8 ± 0.7  -15.0 ± 0.7
C[C@H](O)[C@H]1O[C@](C)(Br)[C@@H]1Cl >> C/C(Br)=C/Cl.CC(O)C=O  71.0 ± 2.1  13.7 ± 0.7
C[C@H](O)[C@H]1O[C@](C)(Br)[C@@H]1Cl >> C=C[C@H]1O[C@](C)(Br)[C@@H]1Cl.O  73.8 ± 0.7  17.4 ± 0.7
C[C@H](O)[C@H]1O[C@](C)(Br)[C@@H]1Cl >> C[C@H](O)C1=C[C@@](C)(Br)O1.Cl  76.4 ± 0.7  25.0 ± 0.7
C[C@H](O)[C@H]1O[C@](C)(Br)[C@@H]1Cl >> CC1=C(Cl)[C@@H]([C@H](C)O)[OH+]1.[Br-]  88.5 ± 0.7  62.8 ± 0.8
Cc1occc1F.SC1CO1 >> C[C@H]1O[C@H](S[C@H]2CO2)C=C1F  36.6 ± 0.8  -7.1 ± 0.8
Cc1occc1F.SC1CO1 >> CC1=C(F)[C@H](S[C@@H]2CO2)CO1  40.8 ± 0.8  -7.1 ± 0.8
Cc1occc1F.SC1CO1 >> C[C@]1(S[C@@H]2CO2)OC=C[C@@H]1F  53.1 ± 0.8  -13.6 ± 0.8
Cc1occc1F.SC1CO1 >> C[C@]12C[C@@H](S)O[C@H](C=C1F)O2  55.6 ± 0.8  -34.4 ± 0.8
CNC.N#CC(F)F >> CN(C)C(=N)C(F)F  36.0 ± 0.6  -22.6 ± 0.6
CNC.N#CC(F)F >> CN(C)C(F)C#N.F  50.9 ± 0.6  -14.7 ± 0.6
NC(Cl)=C=O.OB1CC=CO1 >> N[C@]1(Cl)B(O)C[C@H](C=O)C1=O  15.6 ± 0.8  -22.7 ± 0.8
NC(Cl)=C=O.OB1CC=CO1 >> N=C(Cl)C(=O)C1CCB(O)O1  26.9 ± 0.8  -41.5 ± 0.8
NC(Cl)=C=O.OB1CC=CO1 >> N[C@H](Cl)C(=O)[C@H]1C=CB(O)O1  34.6 ± 0.8  -41.2 ± 0.8